Lowest calculated barriers found (gas phase, electronic energies; products apart; closed-shell steps only)

Reactant: CCOCCC(S)CO
Product: C=C.OCCC(S)CO
Barrier: 309 ± 3 kJ/mol
Reaction energy: 80 ± 3 kJ/mol

Reactant: CCOCCC(S)CO
Product: CCOCC/C=C\O.S
Barrier: 321 ± 3 kJ/mol
Reaction energy: 81 ± 3 kJ/mol

Reactant: CCOCCC(S)CO
Product: CCOC/C=C/CO.S
Barrier: 326 ± 3 kJ/mol
Reaction energy: 105 ± 3 kJ/mol

Reactant: CCOCCC(S)CO
Product: C=O.CCOCCCS
Barrier: 343 ± 3 kJ/mol
Reaction energy: 89 ± 3 kJ/mol

Reactant: CCOCCC(S)CO
Product: CCOCC.OCC=S
Barrier: 351 ± 3 kJ/mol
Reaction energy: 96 ± 3 kJ/mol

Reactant: CCOCCC(S)CO
Product: CCOCCC=S.CO
Barrier: 354 ± 3 kJ/mol
Reaction energy: 114 ± 3 kJ/mol

Reactant: CCOCCC(S)CO
Product: CCC(S)(CO)CCO
Barrier: 436 ± 9 kJ/mol
Reaction energy: -18 ± 3 kJ/mol